Computed reactant, transition state and product (electronic energies, gas phase; machine-learned potential, ±0.6 kcal/mol)

O=C(F)/C(F)=C1/CCN1 → O/C(F)=C(/F)C1=NCC1 ([1,5] hydrogen shift)

14
reactant, positions in Å
O -1.585 -2.146 0.541
C -1.095 -2.077 -0.552
F -1.312 -3.034 -1.466
C -0.251 -1.020 -1.020
F 0.240 -1.057 -2.277
C 0.058 0.016 -0.211
C 0.884 1.274 -0.330
C 0.452 1.547 1.142
N -0.293 0.291 1.064
H 1.946 1.102 -0.478
H 0.516 1.986 -1.062
H -0.172 2.426 1.284
H 1.261 1.539 1.869
H -0.875 -0.238 1.690

14
transition state, 19 kcal/mol above the reactant
O -1.464 -1.837 0.716
C -1.035 -1.932 -0.478
F -1.417 -2.998 -1.156
C -0.219 -1.002 -1.070
F 0.224 -1.119 -2.334
C 0.129 0.093 -0.265
C 0.932 1.362 -0.314
C 0.425 1.510 1.152
N -0.296 0.226 0.974
H 2.002 1.224 -0.433
H 0.572 2.108 -1.017
H -0.241 2.350 1.335
H 1.192 1.464 1.921
H -1.029 -0.840 1.158

14
product, +17 kcal/mol relative to the reactant
O -1.535 -1.954 0.711
C -1.037 -1.950 -0.501
F -1.392 -2.995 -1.211
C -0.237 -0.988 -1.003
F 0.237 -1.052 -2.259
C 0.116 0.127 -0.183
C 0.945 1.367 -0.338
C 0.483 1.587 1.128
N -0.276 0.307 1.048
H 2.010 1.201 -0.486
H 0.579 2.084 -1.069
H -0.164 2.446 1.296
H 1.268 1.560 1.880
H -1.216 -1.129 1.177

Bond lengths, start to saddle to product (Å; atoms in order): N9–H14 1.00, 1.31, 1.72; O1–H14 2.34, 1.17, 1.00


CC(S)CN(N)C#CS → C[C@H]1CN(N)[C][C@H](S)S1

19
reactant, positions in Å
C -1.805 1.986 0.648
C -0.937 0.967 -0.074
S -1.868 0.388 -1.525
C -0.573 -0.167 0.864
N 0.295 -1.156 0.229
N 0.447 -2.329 1.025
C 1.387 -0.710 -0.408
C 2.338 -0.313 -1.050
S 3.720 0.297 -1.784
H -2.732 1.527 0.991
H -2.056 2.815 -0.010
H -1.276 2.383 1.514
H -0.026 1.450 -0.430
H -0.968 -0.514 -1.931
H -0.085 0.250 1.755
H -1.469 -0.699 1.178
H 1.351 -2.297 1.487
H 0.458 -3.119 0.393
H 3.419 -0.030 -3.049

19
transition state, 28 kcal/mol above the reactant
C -1.690 1.914 0.466
C -0.643 0.948 -0.077
S -1.121 0.407 -1.748
C -0.536 -0.217 0.889
N 0.581 -1.142 0.613
N 0.748 -2.076 1.670
C 1.449 -1.069 -0.324
C 1.448 -0.503 -1.533
S 2.637 0.589 -2.124
H -2.660 1.422 0.540
H -1.795 2.760 -0.209
H -1.407 2.287 1.454
H 0.320 1.465 -0.123
H 0.511 -0.695 -2.133
H -0.379 0.119 1.915
H -1.459 -0.800 0.839
H 1.540 -2.653 1.408
H -0.080 -2.666 1.673
H 2.155 0.639 -3.371

19
product, -9 kcal/mol relative to the reactant
C -1.717 1.882 0.301
C -0.546 0.976 -0.033
S -0.739 0.307 -1.695
C -0.449 -0.161 0.957
N 0.576 -1.162 0.603
N 0.954 -1.890 1.773
C 1.195 -1.424 -0.498
C 0.838 -0.594 -1.699
S 2.309 0.475 -1.936
H -2.659 1.338 0.227
H -1.754 2.725 -0.387
H -1.620 2.267 1.316
H 0.387 1.543 -0.022
H 0.783 -1.270 -2.549
H -0.166 0.216 1.939
H -1.411 -0.673 1.042
H 1.689 -2.506 1.433
H 0.163 -2.483 2.015
H 1.785 1.159 -2.961

Bond lengths, start to saddle to product (Å; atoms in order): S3–H14 1.34, 2.01, 2.35; S3–C8 4.29, 2.73, 1.82; C8–H14 3.43, 1.13, 1.09